Computed reactions and their energies (gas phase, no zero-point energy; relative to separate molecules; machine-learned potential, ±0.9 kcal/mol)

Reactant: C=NSC1NCS1
Product: C=NS/C=[NH+]/C[S-]
Reaction energy: 17 kcal/mol

Reactant: C=NSC1NCS1
Product: C=NSC([S-])[NH+]=C
Reaction energy: 14 kcal/mol

Reactant: C#CC(S)C=N.Cc1cn[nH]c1S
Product: C=C1C=NN[C@]1(S)C(=C)[C@@H](S)C=N
Reaction energy: -11 kcal/mol

Reactant: C#CC(S)C=N.Cc1cn[nH]c1S
Product: C=C(Sc1[nH]ncc1C)C(S)C=N
Reaction energy: -40 kcal/mol

Reactant: C#CC(S)C=N.Cc1cn[nH]c1S
Product: C#C[C@H](S)CN[C@]1(S)NN=CC1=C
Reaction energy: 10 kcal/mol